Loss of ethylene, calculated (gas phase, electronic energies; closed-shell steps only)

barrier in kJ/mol
- CCC(C)C(=N)NN → C/C=C(\N)NN.C=C: 268 ± 2
- CCNC(=O)COC → C=C.COCC(=N)O: 269 ± 2
- CCCC(C)NCCN → C=C.CC(C)NCCN: 399 ± 9
- C=CC(C)CCBr → C/C=C/CBr.C=C: 295 ± 9
- CCCC(C)PCC → C=C.CCPC(C)C: 393 ± 9
- C=C(C)B(O)CC → C=C.C=C(C)BO: 231 ± 2